Easiest reactions found, calculated (gas phase, no zero-point energy; reactants and products apart; closed-shell steps only)

reaction, barrier, reaction energy (kJ/mol)
OC[C@](F)(S)[C@H](Cl)Br -> F.OCC(=S)C(Cl)Br | 216 ± 2 | +42 ± 2
OC[C@](F)(S)[C@H](Cl)Br -> F.O/C=C(\S)C(Cl)Br | 245 ± 3 | +20 ± 2
OC[C@](F)(S)[C@H](Cl)Br -> F.OC/C(S)=C(/Cl)Br | 247 ± 2 | +52 ± 2
OC[C@](F)(S)[C@H](Cl)Br -> Br.OCC(Cl)C(F)=S | 250 ± 2 | +41 ± 2
NC1=CCPCC1 -> C=CC(=C)N.C=P | 239 ± 2 | +194 ± 2
NC1=CCPCC1 -> N=C1CCPCC1 | 270 ± 2 | -5 ± 2
NC1=CCPCC1 -> C=PC/C=C(\C)N | 362 ± 9 | +84 ± 2
CCO/N=C/C(O)=C(/C)F -> CCO/N=C/C(=O)C(C)F | 291 ± 3 | -16 ± 3
CCO/N=C/C(O)=C(/C)F -> C/C(F)=C(\O)CN=O.C=C | 296 ± 3 | +174 ± 3
N#CC(CS)N=O -> C=CC#N.O=NS | 169 ± 3 | +58 ± 2
N#CC(CS)N=O -> N#C/C=C/S.N=O | 179 ± 2 | +84 ± 2
N#CC(CS)N=O -> C=S.N=C=CN=O | 225 ± 2 | +185 ± 2
N#CC(CS)N=O -> N#C/C(CS)=N/O | 258 ± 2 | -76 ± 2
C=C1CCPC1 -> CC12CCP1C2 | 251 ± 9 | +35 ± 2
C=C1CCPC1 -> C=C(C)CC=P | 312 ± 9 | +81 ± 2
C=C1CCPC1 -> C[C@]12CP[C@H]1C2 | 345 ± 9 | +89 ± 2
C[C@H]1N=N[C@@H](O)O[C@@H]1C -> C[C@@H](N=N)[C@@H](C)OC=O | 180 ± 3 | -30 ± 3
C[C@H]1N=N[C@@H](O)O[C@@H]1C -> C[C@@H](O)[C@@H](C)/N=N\C=O | 197 ± 3 | +44 ± 3
C[C@H]1N=N[C@@H](O)O[C@@H]1C -> CC(=O)C(C)N/N=C/O | 252 ± 3 | -32 ± 3
CS(=O)(=O)CCN=O -> CS1(=O)(O)CC=NO1 | 176 ± 3 | +91 ± 3
CS(=O)(=O)CCN=O -> CS(=O)([O-])=CC[NH+]=O | 202 ± 2 | +131 ± 2
CS(=O)(=O)CCN=O -> CS(=O)(O)=CCN=O | 249 ± 2 | +178 ± 2
CS(=O)(=O)CCN=O -> CS(=O)(=O)C/C=N/O | 253 ± 2 | -72 ± 2
CS(=O)(=O)CCN=O -> C=S(=O)(O)CCN=O | 259 ± 2 | +189 ± 2
CSBCCN -> CS/[BH-]=C\C[NH3+] | 206 ± 2 | +143 ± 2
CSBCCN -> C=BSC.CN | 277 ± 2 | +174 ± 2
CC(N)(Br)C=O.CC1=C2[C-](Cl)[NH+]12 -> CC(Br)(C=O)NC1(C)[C-]2C(Cl)[NH+]21 | 30 ± 4 | -212 ± 4
CCONC(O)C(=O)O -> CCONC=O.O.[C-]#[O+] | 226 ± 3 | +75 ± 3
CCONC(O)C(=O)O -> CCO.N=C(O)C(=O)O | 245 ± 3 | -116 ± 3
CCONC(O)C(=O)O -> CCO/N=C\C(=O)O.O | 248 ± 3 | +40 ± 3
CCONC(O)C(=O)O -> CCO/N=C/C(=O)O.O | 250 ± 3 | +20 ± 3
CCONC(O)C(=O)O -> CCONC(O)=C(O)O | 336 ± 3 | +108 ± 3
N[SiH]1CCC1=O -> N[SiH]1CC1.[C-]#[O+] | 167 ± 2 | +70 ± 2
N[SiH]1CCC1=O -> C=C[SiH2]N.[C-]#[O+] | 289 ± 2 | +29 ± 2
N[SiH]1CCC1=O -> [NH2+]=[Si-]C1(O)CC1 | 303 ± 2 | +113 ± 2
CNC(C)(C)N(C)N -> CN=C(C)C.CNN | 250 ± 2 | +65 ± 2
CNC(C)(C)N(C)N -> C=C(C)N(C)N.CN | 281 ± 2 | +76 ± 2
CNC(C)(C)N(C)N -> C=NC(C)(C)NC.N | 291 ± 9 | -37 ± 2
CNC(C)(C)N(C)N -> C.C/N=C(\C)N(C)N | 355 ± 2 | +27 ± 2
CNC(C)(C)N(C)N -> C=NN.C[NH2+][C-](C)C | 356 ± 2 | +329 ± 2
CNC(C)(C)N(C)N -> C.C/N=C(/C)N(C)N | 374 ± 2 | +51 ± 2